Calculated reaction energies (electronic energies, gas phase; relative to separate molecules; products apart, ions in contact; closed-shell steps only; machine-learned potential)

# CC(=S)[C@H](O)[C@@](C)(N)NN

| product | reaction energy (kJ/mol) |
|---|---|
| C/C(N)=[NH+]/N.C/C([S-])=C/O | +33 ± 3 |
| CC(=S)[C@H](O)[C@@](C)([NH3+])[N-]N | +187 ± 3 |
| CC(=S)C(O)/C(C)=N\N.N | +33 ± 3 |
| C=C(S)[C@H](O)[C@@](C)(N)NN | +38 ± 3 |
| CC(N)(C=O)NN.CC=S | +87 ± 3 |

# CC(=O)C1=CC1(C)C

| product | reaction energy (kJ/mol) |
|---|---|
| C=C(C)C=C=C(C)O | -44 ± 1 |
| C=C(O)C1=CC1(C)C | +34 ± 1 |

# CN1CC[C@](N)(O)[C@@H](Cl)C1

| product | reaction energy (kJ/mol) |
|---|---|
| CN1CCC(=O)C(Cl)C1.N | +60 ± 3 |
| CN1CCC(=N)C(Cl)C1.O | +64 ± 3 |
| CCN(C)CC(Cl)C(N)=O | +7 ± 3 |

# CO[C@H]1CC[C@H](Br)C1

| product | reaction energy (kJ/mol) |
|---|---|
| Br.COC1C=CCC1 | +89 ± 2 |
| Br.COC1CC=CC1 | +88 ± 2 |
| BrC1C=CCC1.CO | +65 ± 2 |
| BrC1CC=CC1.CO | +71 ± 2 |
| [CH2-][OH+][C@H]1CC[C@H](Br)C1 | +354 ± 2 |

# CP1COCC1=C=N

| product | reaction energy (kJ/mol) |
|---|---|
| C=C(C#N)P(C)CO | -57 ± 2 |
| C=PCOCC#CN | +175 ± 2 |
| CP1COCC12C=N2 | +86 ± 2 |
| C.N#CC1=PCOC1 | -2 ± 2 |
| C=C(C=N)P(C)C=O | -25 ± 2 |
| COC/C(C#N)=P\C | -3 ± 2 |

# C[C@]1(Cl)CC[Si@]1(C)C=O

| product | reaction energy (kJ/mol) |
|---|---|
| C[Si]1=[O+][CH-]CCC1(C)Cl | +51 ± 3 |
| C=C1CC[Si]1(C)C=O.Cl | +92 ± 3 |

# C=C(S)C=C=O.OC1(F)CPC1

| product | reaction energy (kJ/mol) |
|---|---|
| O=C/C=C(/S)CP1CC(O)(F)C1 | -133 ± 4 |

# CC(C)(N)C#CCl

| product | reaction energy (kJ/mol) |
|---|---|
| C#CCl.CC(C)=N | +81 ± 2 |
| C=C(C)C#CCl.N | +61 ± 2 |
| C/C(N)=C1\CC1Cl | -28 ± 2 |